[4+2] cycloaddition: 12 computed examples (gas phase, no zero-point energy; relative to separate molecules; closed-shell steps only; machine-learned potential, ±0.9 kcal/mol)

reaction energy in kcal/mol
C=CC(C)(C)N1SS1.CC(F)=C=C=O → CC(C)([C@@H]1COC#C[C@@]1(C)F)N1SS1: 36.1
C=C[SiH3].N=c1ccsn1F → FN1S[C@@H]2C=C1NC[C@H]2[SiH3]: 20.2
C1OCC2=C1N2.C=C(O)C#CN → NC1=C=C(O)C[C@@]23COC[C@@]12N3: -104.0
C=CC(C)(C)N1SS1.CC(F)=C=C=O → CC(C)([C@@H]1C[C@@](C)(F)C#CO1)N1SS1: 28.0
C/N=C(\F)CF.C=C1CC1=S → CN1SC2=C(C2)CC1(F)CF: -11.3
C=C(C)C(=S)S.C=CC(=C)C=C → C=CC1=CCC(C)(C(=S)S)CC1: -45.0
C=C1CC1=C=S.N#CC1=C2SCN2O1 → N#C[C@@]12ON3CS[C@]31CC1=C(C1)C2=S: -54.1
C=C1C=CC=N1.N=C1N=NC1=S → N=C1N=N[C@@]12SCC1=C[C@H]2C=N1: 4.2
Cc1cc(Cl)sn1.O=Nc1cnsc1 → CC1=C[C@@]2(Cl)SN1[C@]1(N=O)C=NS[C@H]21: 29.3
C/N=C(\O)ON.C=C1ON(O)C1=C → CN1CC2=C(CC1(O)ON)ON2O: -13.3
C/C(C=O)=C\O.CNc1n[nH]c(=O)o1 → CN[C@@]12OC=C(C)[C@H](O)N1NC(=O)O2: 1.4
C=C=NC(=O)O.NC1=COC1=O → C=C1N=C(O)OC2(OC=C2N)O1: -13.6